Calculated reactions, lowest barriers found (gas phase, electronic energies; products apart; closed-shell steps only; from a machine-learned potential, ±0.5 kcal/mol)

Reactant: C=CCC(CN)C(=O)O
Product: C=CCC(CN)=C(O)O
Barrier: 53 kcal/mol
Reaction energy: 19 kcal/mol

Reactant: C=CCC(CN)C(=O)O
Product: C[C@@H]1C[C@H](CN)C(=O)O1
Barrier: 54 kcal/mol
Reaction energy: -13 kcal/mol

Reactant: C=CCC(CN)C(=O)O
Product: C[C@@H]1C[C@@H](C(=O)O)CN1
Barrier: 57 kcal/mol
Reaction energy: -13 kcal/mol

Reactant: C=CCC(CN)C(=O)O
Product: C=CCO/C(O)=C/CN
Barrier: 58 kcal/mol
Reaction energy: 36 kcal/mol

Reactant: C=CCC(CN)C(=O)O
Product: C=CCC1CNC1(O)O
Barrier: 58 kcal/mol
Reaction energy: 25 kcal/mol

Reactant: C=CCC(CN)C(=O)O
Product: C=CCCCN.O=C=O
Barrier: 77 kcal/mol
Reaction energy: -3 kcal/mol

---

Reactant: COCC(O)C(=O)O
Product: COCC1OC1(O)O
Barrier: 56 kcal/mol
Reaction energy: 30 kcal/mol

Reactant: COCC(O)C(=O)O
Product: COCC=O.O.[C-]#[O+]
Barrier: 63 kcal/mol
Reaction energy: 31 kcal/mol

Reactant: COCC(O)C(=O)O
Product: COCCO.O=C=O
Barrier: 81 kcal/mol
Reaction energy: -4 kcal/mol

Reactant: COCC(O)C(=O)O
Product: COCC(O)=C=O.O
Barrier: 82 kcal/mol
Reaction energy: 46 kcal/mol

Reactant: COCC(O)C(=O)O
Product: OC1COCC1(O)O
Barrier: 87 kcal/mol
Reaction energy: 7 kcal/mol

Reactant: COCC(O)C(=O)O
Product: COC.O=CC(=O)O
Barrier: 106 kcal/mol
Reaction energy: 23 kcal/mol